Calculated start, saddle point and product (gas phase, no zero-point energy; machine-learned potential, ±0.6 kcal/mol)

N[C@H]1O[C@@H]2CC=N[C@H]1O2 → N=C[C@H]1N=CC[C@@H](O)O1

Start (Å)
N -0.2 2.6 0.2
C -0.4 1.2 0.6
O -1.2 0.4 -0.4
C -0.3 -0.4 -1.1
C -0.4 -1.8 -0.5
C 0.3 -1.8 0.9
N 0.9 -0.7 1.4
C 1.0 0.4 0.5
O 1.0 0.1 -0.9
H 0.3 2.6 -0.7
H -1.1 3.0 0.1
H -0.8 1.1 1.5
H -0.5 -0.4 -2.2
H 0.2 -2.5 -1.1
H -1.4 -2.1 -0.4
H 0.2 -2.6 1.5
H 1.8 1.0 0.7

Saddle point (Å), 57.0 kcal/mol above the start
N -0.2 2.6 0.2
C -0.1 1.4 0.9
O -1.3 0.5 -0.4
C -0.4 -0.3 -1.1
C -0.4 -1.7 -0.6
C 0.2 -1.7 0.8
N 0.9 -0.8 1.3
C 1.0 0.4 0.5
O 0.9 0.2 -0.9
H 0.5 2.6 -0.5
H -1.1 1.8 -0.4
H -0.7 1.2 1.8
H -0.6 -0.2 -2.2
H 0.1 -2.3 -1.2
H -1.5 -2.0 -0.5
H 0.1 -2.6 1.4
H 2.0 0.9 0.7

Product (Å), 11.3 kcal/mol from the start
N 0.0 2.8 0.6
C 0.3 1.7 1.2
O -1.6 0.3 -0.6
C -0.4 -0.3 -1.2
C -0.4 -1.7 -0.7
C -0.0 -1.7 0.8
N 0.6 -0.7 1.4
C 0.9 0.5 0.6
O 0.7 0.4 -0.8
H 0.3 2.6 -0.4
H -1.6 1.2 -0.9
H 0.1 1.7 2.3
H -0.4 -0.2 -2.3
H 0.4 -2.3 -1.2
H -1.3 -2.2 -0.8
H -0.3 -2.5 1.4
H 2.0 0.6 0.7

Bond lengths, start to saddle to product (Å; atoms in order): N1-H11 1.01, 1.27, 2.69; C2-O3 1.45, 1.95, 3.03; O3-H11 2.66, 1.31, 0.96